Lowest calculated barriers found (gas phase, electronic energies; reactants and products apart; closed-shell steps only; from a machine-learned potential)

# CB(C)NC(N)=C=O
→ C[B-](C)=NC([NH3+])=C=O: barrier 57.7 ± 0.6 kcal/mol; ΔE = 52.7 ± 0.6 kcal/mol

---

# CSC1(C[SiH3])NCNO1
→ C=C(NCNO[SiH3])SC: barrier 34.4 ± 0.6 kcal/mol; ΔE = -9.3 ± 0.6 kcal/mol
→ CS/C(=C\[SiH3])NCNO: barrier 59.4 ± 0.7 kcal/mol; ΔE = 7.3 ± 0.7 kcal/mol
→ CS/C(C[SiH3])=N\C[NH2+][O-]: barrier 62.5 ± 0.6 kcal/mol; ΔE = 22.8 ± 0.7 kcal/mol
→ C=NOC(N)(C[SiH3])SC: barrier 66.8 ± 0.6 kcal/mol; ΔE = 2.6 ± 0.6 kcal/mol

---

# C=NC=C=NN.C[C@@H]1S[C@H]2NN12
→ C[C@@H]1S[C@H]2N(CNC=C=NN)N12: barrier 39.0 ± 0.9 kcal/mol; ΔE = -17.5 ± 0.8 kcal/mol
→ N/N=C\C=N/CC[C@@H]1S[C@H]2NN12: barrier 49.2 ± 2.2 kcal/mol; ΔE = -36.4 ± 0.9 kcal/mol

---

# CSC(C)(F)C=S
→ C/C(F)=C/S.C=S: barrier 37.8 ± 0.5 kcal/mol; ΔE = 25.8 ± 0.5 kcal/mol
→ C=C(C=S)SC.F: barrier 54.6 ± 0.5 kcal/mol; ΔE = 9.8 ± 0.5 kcal/mol
→ CSC(C)=C=S.F: barrier 55.8 ± 0.6 kcal/mol; ΔE = 13.6 ± 0.5 kcal/mol

---

# C#C/N=C(\C)S.NOC(O)C=O
→ C=C(/N=C(\C)S)O/C=C(\O)ON: barrier 33.7 ± 0.8 kcal/mol; ΔE = -23.3 ± 0.9 kcal/mol

---

# CC1(C)CC(C)(O)C1=N
→ CC1(C)C[C@@]2(C)O[C@@]12N: barrier 68.3 ± 0.6 kcal/mol; ΔE = 13.2 ± 0.6 kcal/mol
→ C=C1CC(C)(C)C1=N.O: barrier 73.1 ± 0.7 kcal/mol; ΔE = 15.3 ± 0.6 kcal/mol
→ CC1=CC(C)(C)C1=N.O: barrier 73.5 ± 0.6 kcal/mol; ΔE = 14.1 ± 0.6 kcal/mol
→ CC(=O)C(=N)C(C)(C)C: barrier 76.0 ± 0.6 kcal/mol; ΔE = -13.7 ± 0.6 kcal/mol